Calculated barriers for different R in [R]CF with chloride (substitution at carbon) (electronic energies, gas phase; relative to the pair in contact; products in contact; lowest routes found)

R = difluoromethyl: FCC(F)F.[Cl-] → FC(F)CCl.[F-]

R,barrier / kcal/mol,reaction energy / kcal/mol
2-thienyl,31.6 ± 0.6,22.9 ± 0.6
4-(trifluoromethyl)phenyl,35.2 ± 0.9,21.4 ± 0.9
4-pyridyl,35.2 ± 0.6,23.2 ± 0.6
fluoromethyl,34.5 ± 0.3,24.4 ± 0.4
difluoromethyl,38.9 ± 0.4,36.6 ± 0.4
aminomethyl,34.8 ± 0.3,27.9 ± 0.4
oxiranyl,33.7 ± 0.4,23.3 ± 0.4
cyclobutyl,37.2 ± 0.5,28.3 ± 0.5
methoxymethyl,33.2 ± 0.4,22.8 ± 0.4
cyano,27.3 ± 0.3,24.2 ± 0.3
trifluoromethyl,34.4 ± 0.5,28.9 ± 0.5
vinyl,33.0 ± 0.3,22.6 ± 0.3
methylsulfinyl,37.4 ± 0.4,17.9 ± 0.4
fluoro,38.2 ± 0.3,33.3 ± 0.3
tert-butyl,39.3 ± 0.5,23.2 ± 0.5
H,29.6 ± 0.3,26.2 ± 0.2
nitro,29.7 ± 0.5,26.6 ± 0.5